[1,5] hydrogen shift, calculated (gas phase, no zero-point energy; closed-shell steps only; machine-learned potential)

(barrier, reaction energy; kcal/mol)
CC#C/C(=N/CC)[SiH2]CF>>CC=C=C(/N=C/C)[SiH2]CF  76.6 ± 0.7  -5.4 ± 0.7
CC(=N)NC(C)=O>>C=C([O-])/[NH+]=C(/C)N  37.1 ± 0.5  26.1 ± 0.5
N=C1CNOC2=C1N2>>NC1=C2N=C2ONC1  29.7 ± 0.6  -7.5 ± 0.6
C[C@@H]1NO[C@H]2C[C@@]12N=N>>C[C@@H]1[N-]O[C@H]2C[C@@]12N=[NH2+]  49.5 ± 0.7  35.9 ± 2.1
NC(=S)/N=C\P>>N/C(S)=N/C=P  23.7 ± 0.5  6.4 ± 0.4
N=C(CCO)Cc1ccncc1>>[NH-]/C(=C\CO)CC1=CC=[N+]=CC1  71.6 ± 2.2  67.2 ± 2.2
C/C(O)=C/C#CCO>>CC(=O)C=C=CCO  39.3 ± 0.3  -5.5 ± 0.3
C/C([SiH3])=C(\F)C#CF>>CC(=[SiH2])C(F)=C=CF  27.2 ± 0.6  2.9 ± 0.6
Cc1cncp1Cl>>C=C1C=NCP1Cl  76.2 ± 0.5  -1.2 ± 0.5
CC1=C(C(=S)C#CCl)CC1>>C=C1CC/C1=C(\S)C#CCl  61.2 ± 0.7  4.7 ± 0.7
CC1=C(F)C(=S)CN1>>CC1=NCC(S)=C1F  82.5 ± 0.6  0.0 ± 0.6
C#C/N=C(\N)[SiH3]>>C=C=NC(=N)[SiH3]  34.4 ± 0.4  -2.0 ± 0.4
C=C1N=C(N)CO1>>Cc1nc(N)co1  73.5 ± 0.5  -10.2 ± 0.5
C=C(C)C(=O)N(C)N>>C=[N+](N)C([O-])=C(C)C  53.2 ± 0.6  36.5 ± 0.6
CC#CC(C)=N>>C=C=C=C(C)N  59.2 ± 0.4  12.3 ± 0.4
C/C(S)=C/C(F)=S>>CC(=S)/C=C(\F)S  51.7 ± 0.5  10.7 ± 0.5
C/C=C/C=C(\N)CCS>>CC/C=C\C(=N)CCS  33.9 ± 0.6  4.0 ± 0.6
C/C(Cl)=C1\C(=O)COC1N>>C=C(Cl)C1=C(O)COC1N  31.6 ± 0.7  7.3 ± 0.7